Calculated start, saddle point and product (electronic energies, gas phase; ±2 kcal/mol)

O=NPC=S → O=NSC=P ([1,3] shift of a group)

Reactant (Å):
O 0.113 0.087 2.140
N 0.912 0.532 1.356
P 0.940 -0.336 -0.263
C -0.827 -0.402 -0.617
S -1.472 -0.178 -2.082
H 1.279 0.801 -1.017
H -1.443 -0.665 0.244

Transition state (Å), 7.6 kcal/mol above it:
O -0.358 1.370 1.735
N 0.101 1.198 0.705
P 1.144 -0.897 -0.041
C -0.539 -0.832 -0.468
S -1.241 0.477 -1.230
H 1.579 0.072 -0.974
H -1.184 -1.550 0.032

Product (Å), at -4.2 kcal/mol:
O -0.552 2.490 0.783
N -0.259 1.359 0.715
P 1.306 -1.278 -0.231
C -0.365 -1.122 -0.306
S -1.282 0.332 -0.495
H 1.622 0.066 -0.554
H -0.969 -2.009 -0.152

Changing bonds at start, saddle and product (Å; atoms numbered as listed): N2-P3 1.84, 2.46, 3.21; N2-S5 4.24, 2.46, 1.89